Calculated reactions, lowest barriers found (gas phase, electronic energies; relative to separate molecules; closed-shell steps only; from a machine-learned potential, ±0.8 kcal/mol)

# C=C=C(O)[SiH3].OCCC(F)Cl

| product | barrier (kcal/mol) | reaction energy (kcal/mol) |
|---|---|---|
| O/C([SiH3])=C\COCCC(F)Cl | 56.9 | -27.8 |